Computed reactions, easiest found (gas phase, no zero-point energy; reactants and products apart; from a machine-learned potential, ±0.6 kcal/mol)

From B.CC(Cl)C1CC1

| product | barrier (kcal/mol) | reaction energy (kcal/mol) |
|---|---|---|
| BC1(C(C)Cl)CC1.[H][H] | 14.5 | -3.5 |
| B[C@H](CC)[C@H](C)Cl | 25.9 | -39.0 |

From B.ClCCc1ccccc1

| product | barrier (kcal/mol) | reaction energy (kcal/mol) |
|---|---|---|
| BC1C=CCC=C1CCCl | 37.4 | -0.3 |
| B[C@@H]1C=C[C@@H](CCCl)C=C1 | 38.0 | 2.7 |
| BC1(CCCl)C=CCC=C1 | 39.6 | 1.6 |

From B.CC(Cl)C(F)(F)F

| product | barrier (kcal/mol) | reaction energy (kcal/mol) |
|---|---|---|
| BF.CC(Cl)C(F)F | 48.8 | -43.2 |